Easiest reactions found, calculated (gas phase, electronic energies; relative to separate molecules; machine-learned potential, ±3 kJ/mol)

{"reactant": "C=C(C)/C=C/C(=O)OC.N", "reactions_kj_mol": [{"product": "COC(=O)C/C=C(/C)CN", "barrier": 152, "reaction_energy": -27, "type": "addition"}, {"product": "COC(=O)/C=C/C(C)CN", "barrier": 216, "reaction_energy": -34, "type": "addition"}, {"product": "C=C(C)CC(N)C(=O)OC", "barrier": 221, "reaction_energy": -33, "type": "addition"}, {"product": "COC(=O)C(N)C=C(C)C", "barrier": 274, "reaction_energy": -39, "type": "addition"}]}

{"reactant": "COC(=O)/C=C/CC(=O)O.O=CO", "reactions_kj_mol": [{"product": "COC(=O)CC(CC(=O)O)OC=O", "barrier": 135, "reaction_energy": -68, "type": "addition"}, {"product": "COC(=O)C(CCC(=O)O)OC=O", "barrier": 169, "reaction_energy": -59, "type": "addition"}, {"product": "CO/C(O)=C\\C(CC(=O)O)C(=O)O", "barrier": 338, "reaction_energy": -1, "type": "addition"}]}

{"reactant": "C=CN(C)C.COC(=O)/C=C\\SC", "reactions_kj_mol": [{"product": "COC1=C[C@@H](SC)C[C@@H](N(C)C)O1", "barrier": 98, "reaction_energy": -41, "type": "[4+2] cycloaddition"}, {"product": "C=CN(C)CC(/C=C(\\O)OC)SC", "barrier": 275, "reaction_energy": 13, "type": "addition"}]}